Loss of hydrogen fluoride, calculated (electronic energies, gas phase; relative to separate molecules; closed-shell steps only; machine-learned potential, ±0.6 kcal/mol)

barrier in kcal/mol
CC1(O)NN1F.CC1ON[SiH2]1>>CC1(O)N=N1.CC1ON[SiH2]1.F  5.5
O=C(F)C1=C(O)CON1>>F.O=C=C1NOCC1=O  23.9
C/C=N/NCF>>F.[CH]N/N=C/C  43.7
OSC#CC(F)(F)Cl>>F.O=S=C=C=C(F)Cl  50.0
CC1(F)C=NCC=C1Cl>>C=C1C=NCC=C1Cl.F  55.8
C=C[C@H](O)[C@](C)(F)C(C)C>>C=CC(O)C(C)=C(C)C.F  58.5